Computed reactions and their energies (gas phase, electronic energies; products apart; ±0.6 kcal/mol)

C#C[C:1](NC)([SH:2])[NH:3]C → C#C/[C:1](NC)=[N:3]/C.[SH2:2] (loss of hydrogen sulfide): broken C1-S2, N3-H4; formed S2-H4; reaction energy 10.3 kcal/mol

C#[C:1][C:2](NC)(NC)[SH:3] → C#[CH:1].CN[C:2](NC)=[S:3] (loss of acetylene): broken C1-C2, S3-H4; formed C1-H4; reaction energy -6.0 kcal/mol

C#C[C:1]([SH:2])([NH:3]C)[NH:4]C → C#C/[C:1]([NH:3]C)=[N:4]\C.[SH2:2] (loss of hydrogen sulfide): broken C1-S2, N3-H5, N4-H6; formed S2-H5, N3-H6; reaction energy 3.5 kcal/mol

CN[C:3](NC)([C:2]#[CH:1])[SH:4] → CN/[C:3](=[NH+]\C)[C:2](=[CH2:1])[S-:4] (rearrangement): broken C3-S4, S4-H5; formed C1-H5, C2-S4; reaction energy -27.3 kcal/mol